Calculated start, saddle point and product (gas phase, no zero-point energy; ±0.6 kcal/mol)

CCCC=C(C)C → C=CC(=C)C.CC (loss of ethane)

21
reactant, positions in Å
C 0.739 0.561 2.500
C -0.344 -0.330 1.907
C -1.166 0.371 0.822
C -0.339 0.813 -0.352
C -0.004 0.059 -1.407
C -0.430 -1.368 -1.585
C 0.860 0.601 -2.507
H 1.456 0.864 1.738
H 0.303 1.465 2.927
H 1.284 0.047 3.290
H -1.015 -0.667 2.700
H 0.112 -1.225 1.478
H -1.965 -0.297 0.494
H -1.656 1.243 1.261
H 0.044 1.827 -0.323
H -0.942 -1.497 -2.540
H -1.087 -1.714 -0.792
H 0.445 -2.022 -1.607
H 1.776 0.013 -2.603
H 0.346 0.542 -3.469
H 1.135 1.638 -2.326

21
transition state, 74 kcal/mol above the reactant
C 0.891 -0.280 1.772
C -0.019 -1.431 1.803
C -2.019 1.157 0.104
C -0.846 1.421 -0.530
C 0.017 0.441 -1.087
C -0.377 -0.960 -1.076
C 1.296 0.847 -1.754
H 0.869 0.202 0.760
H 0.586 0.510 2.458
H 1.926 -0.557 1.963
H -1.029 -1.320 2.166
H 0.362 -2.437 1.713
H -2.408 0.153 0.187
H -2.601 1.954 0.543
H -0.509 2.452 -0.575
H -1.417 -1.124 -1.357
H -0.329 -1.349 0.006
H 0.274 -1.593 -1.676
H 2.104 0.155 -1.514
H 1.185 0.841 -2.843
H 1.604 1.848 -1.457

21
product, 21 kcal/mol relative to the reactant
C 0.871 -0.110 2.079
C -0.114 -1.269 2.143
C -1.983 1.101 -0.286
C -0.997 1.306 -1.163
C -0.021 0.285 -1.579
C -0.372 -0.993 -1.756
C 1.383 0.767 -1.806
H 0.561 0.621 1.332
H 0.938 0.402 3.038
H 1.869 -0.456 1.816
H -1.116 -0.918 2.390
H 0.177 -1.996 2.900
H -2.104 0.142 0.202
H -2.678 1.887 -0.029
H -0.871 2.295 -1.592
H -1.398 -1.315 -1.636
H -0.170 -1.786 1.185
H 0.359 -1.737 -2.042
H 2.030 -0.044 -2.133
H 1.398 1.549 -2.567
H 1.798 1.197 -0.894

Bond lengths, start to saddle to product (Å; atoms in order): C2–C3 1.53, 3.69, 3.87; C6–H17 1.09, 1.15, 3.05; C2–H17 3.12, 1.82, 1.09


CCN(C)CC(C)S → CCN(C)[C@@H]1S[C@H]1C.[H][H] (loss of hydrogen)

23
reactant, positions in Å
C -0.185 -2.731 -1.548
C -0.513 -1.827 -0.373
N 0.004 -0.471 -0.529
C -0.673 0.220 -1.614
C -0.138 0.249 0.728
C 0.621 1.583 0.756
C 1.374 1.766 2.066
S -0.427 3.035 0.408
H -0.463 -3.758 -1.312
H 0.882 -2.699 -1.760
H -0.725 -2.446 -2.449
H -1.604 -1.809 -0.209
H -0.063 -2.242 0.530
H -0.515 -0.312 -2.549
H -1.756 0.305 -1.433
H -0.276 1.224 -1.731
H 0.280 -0.393 1.506
H -1.198 0.418 0.982
H 1.333 1.576 -0.069
H 0.680 1.750 2.909
H 1.903 2.715 2.082
H 2.091 0.957 2.203
H -1.125 2.982 1.549

23
transition state, 59 kcal/mol above the reactant
C -0.501 -2.654 -1.394
C -0.873 -1.733 -0.248
N -0.339 -0.384 -0.407
C -0.700 0.309 -1.636
C 0.202 0.223 0.636
C 0.884 1.563 0.588
C 1.685 1.748 1.870
S -0.248 2.951 0.313
H -0.868 -3.657 -1.183
H 0.580 -2.703 -1.518
H -0.944 -2.330 -2.333
H -1.961 -1.655 -0.158
H -0.494 -2.126 0.694
H -0.111 -0.086 -2.463
H -1.758 0.140 -1.841
H -0.533 1.376 -1.514
H 0.501 -0.465 1.423
H -1.068 0.904 1.636
H 1.559 1.528 -0.275
H 1.003 1.778 2.720
H 2.211 2.697 1.835
H 2.409 0.942 2.021
H -1.130 1.726 1.378

23
product, 24 kcal/mol relative to the reactant
C -0.799 -2.629 -1.418
C -0.871 -1.446 -0.472
N 0.217 -0.488 -0.657
C 0.178 0.169 -1.952
C 0.329 0.358 0.456
C 0.975 1.673 0.460
C 1.866 2.046 1.614
S -0.830 1.846 0.700
H -1.547 -3.369 -1.135
H 0.183 -3.097 -1.370
H -0.996 -2.345 -2.450
H -1.840 -0.934 -0.566
H -0.803 -1.805 0.556
H 0.169 -0.587 -2.731
H -0.706 0.811 -2.059
H 1.072 0.771 -2.091
H 0.394 -0.196 1.384
H -2.721 0.211 3.570
H 1.295 2.057 -0.499
H 1.463 1.652 2.546
H 1.937 3.128 1.709
H 2.870 1.645 1.462
H -2.329 0.617 3.086

Changing bonds at start, saddle and product (Å; atoms numbered as listed): C5–H18 1.10, 1.75, 4.36; S8–H23 1.34, 1.85, 3.07; C5–S8 2.82, 2.78, 1.90; H18–H23 2.63, 0.86, 0.74